Calculated barriers for different R in [R]CC(=O)Cl with nitrone ([3+2] cycloaddition) (gas phase, no zero-point energy; relative to separate molecules; lowest routes found; ±3 kJ/mol)

R = carboxy: C=[N+](C)[O-].O=C(O)CC(=O)Cl → CN1COC(Cl)(CC(=O)O)O1

R,barrier / kJ/mol,reaction energy / kJ/mol
fluoromethyl,40,-57
amino,44,-54
acetyl,31,-54
carboxy,39,-54
methyl,43,-54